Isomers, calculated energies in kcal/mol (gas phase, no zero-point energy; best shapes found; machine-learned potential, ±0.6 kcal/mol)

| isomer | energy |
|---|---|
| C=NN(S)CC(N)=O | 0.0 |
| CC(=N)OC/N=N/S | 11.8 |
| N=C1CN(S)NCO1 | 14.8 |
| C=C(N)OCNN=S | 22.2 |
| C=C(N)O/C=N/NS | 23.5 |
| C=C(N)OC/N=N/S | 24.6 |

| isomer | energy |
|---|---|
| CCNCC(C)=S | 0.0 |
| CNC(C)C(C)=S | 0.1 |
| C[C@@H]1NC[C@@]1(C)S | 4.7 |

| isomer | energy |
|---|---|
| C[C@@]1(Cl)[C@@H](F)S[C@@H]1Cl | 0.0 |
| CSC(Cl)/C=C(/F)Cl | 8.6 |
| CS/C(Cl)=C(/Cl)CF | 8.8 |
| CSC(Cl)/C(Cl)=C/F | 10.4 |

| isomer | energy |
|---|---|
| OC(Cl)C1=CPCC1 | 0.0 |
| Cl[C@@H]1O[C@]12CCPC2 | 12.6 |
| Cl[C@@H]1O[C@@]12CCPC2 | 12.8 |
| O[C@@]12CCP[C@@H]1[C@@H]2Cl | 14.8 |